Easiest reactions found, calculated (electronic energies, gas phase; closed-shell steps only; from a machine-learned potential)

From CC/C(C=O)=C/O
* CCC1=COC1O, barrier 60 ± 1 kcal/mol, reaction energy 31 ± 1 kcal/mol  (ring closure (ring of 4))
* CCC(C=O)C=O, barrier 64 ± 1 kcal/mol, reaction energy 6 ± 1 kcal/mol  ([1,3] hydrogen shift)
* O=CC1(CO)CC1, barrier 89 ± 2 kcal/mol, reaction energy 16 ± 1 kcal/mol